Loss of ketene: 4 computed examples (electronic energies, gas phase; products apart; closed-shell steps only; machine-learned potential)

reaction energy, barrier in eV
C=C(CC)C(C)(O)C(C)=O>>C=C=O.CC/C(C)=C(\C)O  +1.11 ± 0.02  3.01 ± 0.02
C=C(O)O[C@@]1(O)CCS[C@H]1C>>C=C=O.CC1SCCC1(O)O  +0.46 ± 0.03  2.14 ± 0.03
CC(=O)C1(OCCS)CCC1>>C=C=O.SCCOC1CCC1  +1.33 ± 0.03  4.09 ± 0.03
C=C(OC)C(C)=O>>C=C=O.C=COC  +1.32 ± 0.01  3.92 ± 0.01